Isomers by computed energy, kJ/mol (electronic energies, gas phase; best shapes found; from a machine-learned potential)

| isomer | energy |
|---|---|
| CC[C@@]1(N)CC=C[C@H]1N | 0 |
| C/C=C\C(N)C(=N)CC | 35 ± 3 |
| CC[C@]12CC[C@H](N1)[C@H]2N | 46 ± 3 |
| CC[C@@]1(N)CC=[C-][C@H]1[NH3+] | 295 ± 3 |

---

| isomer | energy |
|---|---|
| C=C=C1NCOC2=C1CCN2 | 0 |
| C=C=C(N=C)C1=C(O)NCC1 | 19 ± 3 |
| C=C=C([NH+]=C)C1=C(O)[N-]CC1 | 173 ± 9 |